Calculated relative energies of isomers, kcal/mol (gas phase, electronic energies; best shapes found; machine-learned potential)

CC(N)C=O  0
CC(=N)CO  0
CC(O)C=N  3 ± 1
C/C(N)=C\O  8 ± 1
C[C@@H]1O[C@H]1N  15 ± 1
C[C@@H]1O[C@@H]1N  16 ± 1
C[C@@H]1N[C@@H]1O  18 ± 1
N[C@@H]1C[C@@H]1O  19 ± 1

N#CCC(N)Cc1ccc(Cl)cc1  0
Clc1ccc(CC2C[C]NN2)cc1  59 ± 1
N[C@@H]1C=C=N[C@H]2C=C(Cl)C=C[C@@H]2C1  65 ± 1

C=C/C(C)=C(/C)N=O  0
C=C=CC/C(C)=N/O  2 ± 1
C=C=CC/C(C)=N\O  3 ± 1
CC1=CCC1(C)N=O  10 ± 1
C[C@@]12C=C[C@]1(C)N2O  31 ± 1

C=C1CCN[SiH2]C1=O  0
C=CC(=C)C(=O)[SiH2]N  8 ± 1
C=C(C=O)C1CN1[SiH3]  30 ± 1
C=C(CC=N)C(=O)[SiH3]  30 ± 1
C=C(C(=O)[SiH3])C1CN1  46 ± 1
C=C1[C@@H]2CN2[C@@]1(O)[SiH3]  63 ± 1
C/C(=C(\[O-])[SiH3])C1C=[NH+]1  111 ± 2

CC(=O)CC(N)CF  0
NC(CF)CCC=O  8 ± 1
NC(/C=C/CO)CF  20 ± 1
N[C@@H](CF)C[C@H]1CO1  30 ± 1
[NH3+][C@@H]([CH-]F)C[C@H]1CO1  96 ± 1

C/C(=C/C1CCC1)OC(F)(F)F  0
CC(C=C1CCC1)OC(F)(F)F  0
FC(F)(F)O[C@@H]1C[C@@H]1C1CCC1  11 ± 1